Computed reactions, easiest found (electronic energies, gas phase; reactants and products apart; from a machine-learned potential)

CC(S)OC=N.N/C=C/C(=O)O
→ C[C@@H](S)O[C@@H](N)[C@@H](C=N)C(=O)O: barrier 34.2 ± 0.9 kcal/mol   ΔE -5.0 ± 0.8 kcal/mol
→ CC(OC=N)SC(O)(O)/C=C/N: barrier 38.0 ± 0.8 kcal/mol   ΔE +11.8 ± 0.8 kcal/mol

* * *

C=CN(S)C=C.N/N=C\Cl
→ C=CN(S)[C@@H](C)[C@@H](Cl)N=N: barrier 38.0 ± 0.7 kcal/mol   ΔE -12.9 ± 0.7 kcal/mol
→ C=CN(S)[C@@H](C)[C@H](Cl)N=N: barrier 38.1 ± 0.7 kcal/mol   ΔE -12.2 ± 0.7 kcal/mol

* * *

C=C(CN)C(Br)OC=N
→ NC/C(=C/Br)CNC=O: barrier 41.9 ± 0.6 kcal/mol   ΔE -16.5 ± 0.6 kcal/mol
→ NC/C(=C\Br)CNC=O: barrier 47.0 ± 0.6 kcal/mol   ΔE -16.3 ± 0.6 kcal/mol
→ C=C(C=O)CN.N=CBr: barrier 50.3 ± 0.6 kcal/mol   ΔE +13.1 ± 0.6 kcal/mol
→ N/C=C1/C[C@@H](N)O[C@@H]1Br: barrier 55.2 ± 0.6 kcal/mol   ΔE -19.4 ± 0.6 kcal/mol
→ C[C@@]1(CN)N=CO[C@H]1Br: barrier 58.1 ± 0.7 kcal/mol   ΔE -18.4 ± 0.7 kcal/mol
→ C#N.C=C(CN)C(O)Br: barrier 64.7 ± 0.6 kcal/mol   ΔE +11.2 ± 0.6 kcal/mol
→ C[C@@]1([C@H](Br)OC=N)CN1: barrier 76.2 ± 0.6 kcal/mol   ΔE +6.7 ± 0.6 kcal/mol
→ C=CC(Br)OC=N.C=N: barrier 83.1 ± 2.1 kcal/mol   ΔE +24.5 ± 0.6 kcal/mol

* * *

CC(C)C(N)(S)PN
→ CC(C)C([NH3+])([S-])PN: barrier 28.3 ± 0.6 kcal/mol   ΔE +13.4 ± 0.6 kcal/mol
→ CC(C)C1(N)S[PH2]1N: barrier 33.2 ± 0.6 kcal/mol   ΔE +14.7 ± 0.6 kcal/mol